Calculated relative energies of isomers, kcal/mol (gas phase, no zero-point energy; best shapes found; ±0.6 kcal/mol)

C/C(NN)=C(/N)C#CN  0.0
C/C(=[NH+]\N)C(N)=C=C[NH-]  25.5
C/C(=[NH+]\N)C([NH-])=C=CN  36.8